Computed reactions, easiest found (electronic energies, gas phase; products apart; closed-shell steps only; ±0.8 kcal/mol)

**C=C1CCCC(=O)P1C**

| product | barrier (kcal/mol) | reaction energy (kcal/mol) | kind |
|---|---|---|---|
| C/P=C(\C)CCC=C=O | 64.1 | +27.4 |  |
| C/P=C(/C)CCC=C=O | 66.7 | +27.3 |  |
| C=C1CCC=C(O)P1C | 67.7 | +11.3 | [1,3] hydrogen shift |
| C=CC(=C)P(C)C(=C)O | 72.2 | +30.9 |  |
| C=C1CCC=C([O-])[PH+]1C | 75.7 | +35.8 | hydrogen shift |

---

**CPC[C@](O)(CCl)[C@H](O)CN**

| product | barrier (kcal/mol) | reaction energy (kcal/mol) | kind |
|---|---|---|---|
| CPCCC(=O)C(O)CN.Cl | 63.2 | +6.5 | loss of hydrogen chloride |
| CPCC(O)(CCl)[C-](O)C[NH3+] | 69.0 | +65.0 | [1,3] hydrogen shift |
| CP/C=C(\CCl)C(O)CN.O | 74.3 | +17.4 | loss of water |
| CPC/C(CCl)=C(/O)CN.O | 77.3 | +10.1 | loss of water |
| CCl.CPCC(=O)C(O)CN | 91.1 | +12.2 | loss of chloromethane |
| CPCC(O)CCl.NCC=O | 95.2 | +19.3 |  |
| CPCC(=O)CCl.NCCO | 96.3 | +15.7 |  |